Loss of water, calculated (gas phase, electronic energies; products apart; closed-shell steps only)

(reaction energy; eV)
C=C(CCO)C1(C)CNO1 → C=CC(=C)C1(C)CNO1.O: 0.54 ± 0.03
C[C@H](O)C[C@H](O)PCO → C=CCC(O)PCO.O: 0.90 ± 0.03
COC1(C)ONCN1O → COC1(C)N=CNO1.O: -1.38 ± 0.03
C=C/C(CC(N)(O)[SiH3])=C(/F)Cl → C=C/C(CC(=N)[SiH3])=C(/F)Cl.O: 0.31 ± 0.03
CO[C@]1(Cl)NC[C@H](Cl)C[C@H]1O → CO[C@@]1(Cl)C=C[C@@H](Cl)CN1.O: 0.67 ± 0.03
OCC/N=C(/O)CO → C=C(O)/N=C\CO.O: 0.91 ± 0.02
CCN(CC)CNO → C=CN(CC)CN.O: -1.14 ± 0.02
CC(=O)OOCCCO → C=CCOOC(C)=O.O: 0.60 ± 0.02
CC1N=C(CO)CO1 → C=C1COC(C)=N1.O: 0.05 ± 0.03
CC(O)/C(O)=N\N → C=C/C(O)=N\N.O: 0.54 ± 0.02
OCC1C=NSC1 → C=C1C=NSC1.O: 0.34 ± 0.02
C[C@H](O)C[C@H](O)PCO → C=P[C@@H](O)C[C@H](C)O.O: 0.59 ± 0.03
C[C@H](O)C[C@H](O)PCO → CC(O)C/C=P\CO.O: 0.62 ± 0.03
N#CC(=O)C(O)P → N#CC(=O)C=P.O: 0.45 ± 0.02